Calculated reactions, lowest barriers found (gas phase, no zero-point energy; reactants and products apart; closed-shell steps only)

From CC(BO)(CS)CNS
1. CC1(CS)CNSB1O.[H][H]; activation energy 33.9 ± 0.6 kcal/mol   energy change -4.6 ± 0.6 kcal/mol  (loss of hydrogen)
2. C=C(C)CS.OBNS; activation energy 38.2 ± 0.6 kcal/mol   energy change -10.2 ± 0.6 kcal/mol
3. C=C(C)CNS.OBS; activation energy 44.8 ± 0.6 kcal/mol   energy change 3.8 ± 0.6 kcal/mol
4. BO.C/C(=C/S)CNS; activation energy 50.0 ± 0.6 kcal/mol   energy change 31.9 ± 0.6 kcal/mol
5. CC(CS)CNSBO; activation energy 54.9 ± 0.6 kcal/mol   energy change -14.1 ± 0.6 kcal/mol
6. CC(CNS)CSBO; activation energy 65.1 ± 0.6 kcal/mol   energy change -15.7 ± 0.6 kcal/mol
7. CC(BO)(C=N)CS.S; activation energy 66.5 ± 0.7 kcal/mol   energy change 5.5 ± 0.6 kcal/mol  (loss of hydrogen sulfide)
8. C=S.CC(BO)CNS; activation energy 78.3 ± 0.7 kcal/mol   energy change 27.5 ± 0.6 kcal/mol

From CCCN=C=S.CP1=[BH-]CC[O+]=1
1. CCCN=C=[S+][BH-]1CCOP1C; activation energy 0.6 ± 0.8 kcal/mol   energy change -6.0 ± 0.9 kcal/mol  (addition)

From CNCN[C@](C)(O)[C@](C)(N)F
1. CC(=O)C(C)(N)F.CNCN; activation energy 38.7 ± 0.8 kcal/mol   energy change 14.7 ± 0.8 kcal/mol
2. C.CNCNC(=O)C(C)(N)F; activation energy 84.4 ± 0.8 kcal/mol   energy change -3.8 ± 0.8 kcal/mol  (loss of methane)

From C=CC(=S)C1=C(C=N)OC1
1. C=CC1=C(C(=O)C=N)CS1; activation energy 17.8 ± 0.7 kcal/mol   energy change -22.2 ± 0.7 kcal/mol  ([1,5] shift of a group)
2. C=CC1=C2COC2C(=N)S1; activation energy 62.6 ± 0.7 kcal/mol   energy change -0.7 ± 0.7 kcal/mol
3. C1=C2SNC(C1)C1=C2CO1; activation energy 80.3 ± 0.7 kcal/mol   energy change 64.2 ± 0.7 kcal/mol

From C/C=C/N(C)C(C)S
1. CC/C=[N+](/C)C(C)[S-]; activation energy 25.6 ± 0.6 kcal/mol   energy change 17.7 ± 0.6 kcal/mol  ([1,5] hydrogen shift)
2. C/C=C/[NH+](C)C(C)[S-]; activation energy 33.5 ± 0.6 kcal/mol   energy change 23.7 ± 0.6 kcal/mol  ([1,3] hydrogen shift)
3. C=CN(C)/C=C/C.S; activation energy 42.3 ± 0.6 kcal/mol   energy change 18.5 ± 0.6 kcal/mol  (loss of hydrogen sulfide)
4. C=CS.CC/C=N\C; activation energy 59.9 ± 0.6 kcal/mol   energy change 23.4 ± 0.6 kcal/mol
5. C[C@H]1CN(C)[C@@H](C)S1; activation energy 62.5 ± 2.1 kcal/mol   energy change -14.4 ± 0.6 kcal/mol
6. C[C@H]1CN(C)[C@H](C)S1; activation energy 65.1 ± 2.1 kcal/mol   energy change -14.4 ± 0.6 kcal/mol
7. C/C=C/NC.C=CS; activation energy 73.8 ± 0.6 kcal/mol   energy change 24.5 ± 0.6 kcal/mol

From CC(C)(C)CC(S)CN
1. CC(C)(C)CC(S)C=N.[H][H]; activation energy 61.4 ± 0.6 kcal/mol   energy change 29.2 ± 0.6 kcal/mol  (loss of hydrogen)
2. CC(C)(C)C/C=C/N.S; activation energy 68.9 ± 0.7 kcal/mol   energy change 14.9 ± 0.6 kcal/mol  (loss of hydrogen sulfide)
3. CC(C)(C)CC(=S)CN.[H][H]; activation energy 82.2 ± 0.6 kcal/mol   energy change 30.2 ± 0.6 kcal/mol  (loss of hydrogen)
4. CC(C)(C)CC=S.CN; activation energy 104.3 ± 0.6 kcal/mol   energy change 22.7 ± 0.6 kcal/mol  (loss of methylamine)

From COC1C(C)=C(Br)C1(C)C
1. CO/C=C(\C)C(Br)=C(C)C; activation energy 29.4 ± 0.7 kcal/mol   energy change -3.6 ± 0.7 kcal/mol  (ring opening)
2. C=O.CC1=CC(C)(C)C1Br; activation energy 56.9 ± 0.7 kcal/mol   energy change 12.9 ± 0.7 kcal/mol  (loss of formaldehyde)

From C=CP(C=C)CC(C)O
1. C=CP1C[C@H](C)O[C@H]1C; activation energy 56.5 ± 0.6 kcal/mol   energy change -13.4 ± 0.6 kcal/mol
2. C#C.C/C=P/CC(C)O; activation energy 63.3 ± 0.6 kcal/mol   energy change 38.5 ± 0.6 kcal/mol  (loss of acetylene)
3. C=CP1CCOC(C)C1; activation energy 66.0 ± 0.7 kcal/mol   energy change -14.2 ± 0.6 kcal/mol
4. C=CP(C=C)/C=C/C.O; activation energy 66.7 ± 0.6 kcal/mol   energy change 12.2 ± 0.6 kcal/mol  (loss of water)
5. C=CP(C)C=C.CC=O; activation energy 88.7 ± 0.6 kcal/mol   energy change 12.7 ± 0.6 kcal/mol  (loss of acetaldehyde)
6. CC(O)CP1C=CCC1; activation energy 96.5 ± 0.7 kcal/mol   energy change -22.7 ± 0.6 kcal/mol
7. C[C@H]1C=CP1C[C@H](C)O; activation energy 100.4 ± 0.6 kcal/mol   energy change -4.6 ± 0.6 kcal/mol

From O=C1NCCC1OP
1. OC1=NCCC1OP; activation energy 52.5 ± 0.6 kcal/mol   energy change 12.0 ± 0.6 kcal/mol  ([1,3] hydrogen shift)
2. O[C@]12NCC[C@H]1OP2; activation energy 56.1 ± 0.6 kcal/mol   energy change 20.3 ± 0.6 kcal/mol
3. O=C1C=CCN1.OP; activation energy 66.5 ± 0.6 kcal/mol   energy change 11.6 ± 0.6 kcal/mol
4. O=CNCC/C=[O+]/[PH-]; activation energy 67.7 ± 0.6 kcal/mol   energy change 50.4 ± 2.1 kcal/mol
5. C1C[C@H]2OPO[C@@H]2N1; activation energy 80.6 ± 0.6 kcal/mol   energy change 11.4 ± 0.6 kcal/mol
6. OC1=C(OP)CCN1; activation energy 81.7 ± 0.6 kcal/mol   energy change 27.7 ± 0.6 kcal/mol  ([1,3] hydrogen shift)
7. C1C[C@H]2OPO[C@H]2N1; activation energy 84.2 ± 0.6 kcal/mol   energy change -10.8 ± 0.6 kcal/mol
8. C=CC(OP)C(N)=O; activation energy 95.7 ± 0.6 kcal/mol   energy change 13.4 ± 0.6 kcal/mol
9. O=C=NCCCOP; activation energy 102.4 ± 0.6 kcal/mol   energy change 10.6 ± 0.6 kcal/mol
10. C=NC(=O)C(C)OP; activation energy 115.5 ± 0.6 kcal/mol   energy change 25.1 ± 0.6 kcal/mol

From C/C(NN)=C(/N)C#CN
1. CC(=N)C(=N)C#CN.N; activation energy 35.5 ± 2.1 kcal/mol   energy change -14.5 ± 0.6 kcal/mol  (loss of ammonia)
2. C/C(=[NH+]\N)C([NH-])=C=CN; activation energy 68.2 ± 0.6 kcal/mol   energy change 36.8 ± 0.6 kcal/mol  ([1,4] hydrogen shift)
3. C/C(=[NH+]\N)C(N)=C=C[NH-]; activation energy 69.6 ± 0.7 kcal/mol   energy change 25.5 ± 0.6 kcal/mol  ([1,2] hydrogen shift)

From CN(O)CCl.SC1=C(Cl)C1
1. CN(CCl)O[C@]1(S)C[C@H]1Cl; activation energy 40.7 ± 0.7 kcal/mol   energy change -39.1 ± 0.7 kcal/mol  (addition)

From C[Si@H]1CC[C@H]2[BH2-][OH+]C[C@H]21
1. BO.C[SiH]1CC=CCC1; activation energy 31.2 ± 0.6 kcal/mol   energy change -14.7 ± 0.6 kcal/mol
2. C[SiH]1/C=C\[OH+][BH2-]CCC1; activation energy 79.7 ± 2.1 kcal/mol   energy change 15.8 ± 0.6 kcal/mol